Easiest reactions found, calculated (gas phase, electronic energies; reactants and products apart; closed-shell steps only)

**C=C(CS)N=C=O**
  O=C1CC(CS)=N1   activation energy 43.5 ± 0.5 kcal/mol; ΔE = 16.9 ± 0.5 kcal/mol
  CC1(N=C=O)CS1   activation energy 52.5 ± 0.5 kcal/mol; ΔE = -0.7 ± 0.5 kcal/mol
  C=C1CSC(O)=N1   activation energy 55.2 ± 0.5 kcal/mol; ΔE = -2.8 ± 0.5 kcal/mol
  C=C1CSC(=O)N1   activation energy 57.9 ± 0.5 kcal/mol; ΔE = -15.6 ± 0.5 kcal/mol
  O=C/N=C1/CC1S   activation energy 69.2 ± 0.5 kcal/mol; ΔE = 39.1 ± 0.5 kcal/mol
  C=C=NC=O.C=S   activation energy 77.0 ± 0.5 kcal/mol; ΔE = 55.4 ± 0.5 kcal/mol
  C=C=CS.N#CO   activation energy 78.4 ± 0.5 kcal/mol; ΔE = 58.1 ± 0.5 kcal/mol
  C=C=CS.N=C=O   activation energy 88.7 ± 0.5 kcal/mol; ΔE = 33.4 ± 0.5 kcal/mol


**CCC(=O)OC(CC)N=S**
  CC/C=N/SOC(=O)CC   activation energy 23.1 ± 2.1 kcal/mol; ΔE = -5.0 ± 2.1 kcal/mol
  CCC#[N+][S-].CCC(=O)O   activation energy 34.0 ± 2.1 kcal/mol; ΔE = -1.9 ± 2.1 kcal/mol
  C=C.CCC(=O)O/C=N/S   activation energy 39.1 ± 2.1 kcal/mol; ΔE = 14.1 ± 2.1 kcal/mol
  C/C=C(/[O-])OC(CC)[NH+]=S   activation energy 46.4 ± 2.1 kcal/mol; ΔE = 20.6 ± 2.1 kcal/mol
  CCC(=O)O/C(CC)=N/S   activation energy 55.9 ± 2.1 kcal/mol; ΔE = -16.8 ± 2.1 kcal/mol


**C=C1CCC(=O)/C1=C1/NC1=S**
  C=C1CCC2=C1C(=N)C(=S)O2   activation energy 14.2 ± 0.8 kcal/mol; ΔE = -33.3 ± 0.8 kcal/mol
  CC1=C(C2=NC2=S)C(=O)CC1   activation energy 23.9 ± 0.8 kcal/mol; ΔE = -17.6 ± 0.8 kcal/mol
  N=C1[C]SCC2=C1C(=O)CC2   activation energy 46.4 ± 0.8 kcal/mol; ΔE = -5.6 ± 0.8 kcal/mol
  C=C1CCC(=O)/C1=C1N=C/1S   activation energy 54.2 ± 0.8 kcal/mol; ΔE = -3.8 ± 0.8 kcal/mol
  C=C1CCC(=O)/C1=C\C1=NS1   activation energy 57.6 ± 0.9 kcal/mol; ΔE = -2.8 ± 0.8 kcal/mol


**C/C=C(/CCl)OC(C)S**
  CC=S.CCC(=O)CCl   activation energy 34.8 ± 0.6 kcal/mol; ΔE = 5.5 ± 0.6 kcal/mol
  C/C=C(\O)CCl.CC=S   activation energy 44.0 ± 0.6 kcal/mol; ΔE = 13.6 ± 0.6 kcal/mol
  C=CO/C(=C\C)CCl.S   activation energy 61.0 ± 0.7 kcal/mol; ΔE = 22.8 ± 0.6 kcal/mol
  C/C=C(/CCl)O[SH+][CH-]C   activation energy 65.0 ± 2.1 kcal/mol; ΔE = 45.4 ± 0.6 kcal/mol


**COC(C)=C1CC1**
  CC(=O)C1(C)CC1   activation energy 70.0 ± 0.3 kcal/mol; ΔE = -35.0 ± 0.3 kcal/mol
  C=C=C1CC1.CO   activation energy 82.8 ± 0.3 kcal/mol; ΔE = 34.0 ± 0.3 kcal/mol
  CO[C@]1(C)[C@H]2C[C@H]21   activation energy 83.2 ± 0.3 kcal/mol; ΔE = 12.5 ± 0.3 kcal/mol


**CCN(C)OPC(=N)N**
  C=NCC.N=C(N)[PH2]=O   activation energy 29.7 ± 2.1 kcal/mol; ΔE = -21.3 ± 0.6 kcal/mol
  CCN(C)OP=C(N)N   activation energy 41.9 ± 0.6 kcal/mol; ΔE = 1.6 ± 0.6 kcal/mol
  CCN(C)OPC#N.N   activation energy 62.6 ± 0.6 kcal/mol; ΔE = 8.1 ± 0.6 kcal/mol
  CCN(C)O/P=C(/[NH-])[NH3+]   activation energy 63.0 ± 0.7 kcal/mol; ΔE = 28.7 ± 0.6 kcal/mol


**O=C1CC2=CSC12**
  O=C1C=C(C=S)C1   activation energy 16.5 ± 0.5 kcal/mol; ΔE = -24.5 ± 0.5 kcal/mol
  C=C=CSC=C=O   activation energy 34.4 ± 0.5 kcal/mol; ΔE = -9.1 ± 0.5 kcal/mol
  O=C1[C@H]2[C@H]3S[C@@H]1[C@H]32   activation energy 62.0 ± 0.5 kcal/mol; ΔE = -9.5 ± 0.5 kcal/mol


**N/C=C(/O)C(Cl)(CF)CP**
  Cl.N=C/C(O)=C(\CF)CP   activation energy 11.9 ± 0.7 kcal/mol; ΔE = 8.6 ± 0.7 kcal/mol
  Cl.N=C/C(O)=C(/CF)CP   activation energy 15.1 ± 0.7 kcal/mol; ΔE = 3.6 ± 0.7 kcal/mol
  NCC(=O)C(Cl)(CF)CP   activation energy 60.6 ± 0.7 kcal/mol; ΔE = -11.8 ± 0.7 kcal/mol
  N=C[C@H](O)[C@@](Cl)(CF)CP   activation energy 69.4 ± 0.7 kcal/mol; ΔE = -4.7 ± 0.7 kcal/mol
  NC#CC(Cl)(CF)CP.O   activation energy 74.3 ± 0.7 kcal/mol; ΔE = 27.6 ± 0.7 kcal/mol
  FCC(Cl)CP.NC=C=O   activation energy 96.9 ± 0.7 kcal/mol; ΔE = 19.9 ± 0.7 kcal/mol


**ClC12OP1CP2.O=C1CCSN1**
  O=C1CCSNP2CPC2(Cl)O1   activation energy 34.6 ± 0.9 kcal/mol; ΔE = -24.7 ± 0.8 kcal/mol
  CPC1(Cl)OP1N1SCCC1=O   activation energy 53.6 ± 0.8 kcal/mol; ΔE = -22.5 ± 0.8 kcal/mol


**Cc1co[nH][nH]o1.OC1=NNCO1**
  CC1(N2NCOC2=O)CONNO1   activation energy 32.0 ± 0.9 kcal/mol; ΔE = -36.1 ± 0.9 kcal/mol


**C=CN(CF)C(CO)OC**
  C/C=N/CF.CO/C=C/O   activation energy 68.4 ± 0.7 kcal/mol; ΔE = 22.5 ± 0.7 kcal/mol
  C=O.CO.[CH]N(C=C)CF   activation energy 71.6 ± 0.7 kcal/mol; ΔE = 81.9 ± 0.7 kcal/mol
  COC1COCCN1CF   activation energy 83.7 ± 0.7 kcal/mol; ΔE = -4.8 ± 0.7 kcal/mol
  CC/C=N/CF.O=CCO   activation energy 86.8 ± 0.7 kcal/mol; ΔE = 1.5 ± 0.7 kcal/mol
  COC(CO)/N=C/CCF   activation energy 90.6 ± 0.7 kcal/mol; ΔE = -1.6 ± 0.7 kcal/mol
  CC/C=N\CF.O=CCO   activation energy 92.3 ± 0.7 kcal/mol; ΔE = 6.6 ± 0.7 kcal/mol
  C[C@H]1CO[C@H](CO)N1CF   activation energy 96.0 ± 0.7 kcal/mol; ΔE = -13.1 ± 0.7 kcal/mol


**N=C(O)/C(N)=C\N**
  N=C/C(N)=C(\N)O   activation energy 10.2 ± 0.5 kcal/mol; ΔE = 3.2 ± 0.5 kcal/mol
  N/C=C(/N)C(N)=O   activation energy 34.5 ± 0.5 kcal/mol; ΔE = -11.3 ± 0.5 kcal/mol
  N=C=C(N)C=N.O   activation energy 52.7 ± 0.5 kcal/mol; ΔE = 41.7 ± 0.5 kcal/mol
  N=CC(N)C(N)=O   activation energy 59.6 ± 0.5 kcal/mol; ΔE = -7.3 ± 0.5 kcal/mol
  N#C/C(N)=C\N.O   activation energy 67.9 ± 0.5 kcal/mol; ΔE = 15.9 ± 0.5 kcal/mol